Computed reactions, easiest found (electronic energies, gas phase; products apart; closed-shell steps only; from a machine-learned potential)

Start: Nc1nc(=O)[nH]cc1C(F)(F)F
- Nc1nc(O)ncc1C(F)(F)F: activation energy 154 ± 4 kJ/mol, ΔE -4 ± 4 kJ/mol  ([1,3] hydrogen shift)
- Nc1[nH]c(=O)ncc1C(F)(F)F: activation energy 310 ± 4 kJ/mol, ΔE 30 ± 4 kJ/mol  ([1,5] hydrogen shift)
- N=C=NC(=O)N/C=C/C(F)(F)F: activation energy 448 ± 4 kJ/mol, ΔE 128 ± 4 kJ/mol
- N=c1nc(N)c(C(F)(F)F)co1: activation energy 492 ± 4 kJ/mol, ΔE 114 ± 4 kJ/mol  ([1,3] shift of a group)

* * *

Start: Nc1nc(=O)[nH]cc1[SiH3]
- Nc1nc(O)ncc1[SiH3]: activation energy 155 ± 3 kJ/mol, ΔE 0 ± 3 kJ/mol  ([1,3] hydrogen shift)
- N=c1[nH]c(=O)[nH]cc1[SiH3]: activation energy 178 ± 3 kJ/mol, ΔE 2 ± 3 kJ/mol  ([1,3] hydrogen shift)
- Nc1[nH]c(=O)ncc1[SiH3]: activation energy 308 ± 3 kJ/mol, ΔE 30 ± 3 kJ/mol  ([1,5] hydrogen shift)
- N=C1N=C([O-])[NH+]=CC1[SiH3]: activation energy 314 ± 3 kJ/mol, ΔE 170 ± 3 kJ/mol  ([1,3] hydrogen shift)
- Nc1[nH]c(=O)[nH+]cc1[SiH2-]: activation energy 412 ± 3 kJ/mol, ΔE 172 ± 3 kJ/mol  ([1,4] hydrogen shift)

* * *

Start: Nc1cc[nH]c(=O)n1
- Nc1ccnc(O)n1: activation energy 155 ± 2 kJ/mol, ΔE -2 ± 2 kJ/mol  ([1,3] hydrogen shift)
- N=c1cc[nH]c(=O)[nH]1: activation energy 181 ± 2 kJ/mol, ΔE 3 ± 2 kJ/mol  ([1,3] hydrogen shift)
- Nc1ccnc(=O)[nH]1: activation energy 309 ± 2 kJ/mol, ΔE 32 ± 2 kJ/mol  ([1,5] hydrogen shift)
- N=C1CC=[NH+]C([O-])=N1: activation energy 333 ± 2 kJ/mol, ΔE 176 ± 2 kJ/mol  ([1,3] hydrogen shift)

* * *

Start: CS(=O)(=O)c1c[nH]c(=O)nc1N
- C=S(=O)(O)c1c[nH]c(=O)nc1N: activation energy 275 ± 4 kJ/mol, ΔE 204 ± 4 kJ/mol  ([1,3] hydrogen shift)

* * *

Start: C#CCc1c[nH]c(=O)nc1N
- C#CCc1c[nH]c(=O)[nH]c1=N: activation energy 180 ± 3 kJ/mol, ΔE 0 ± 3 kJ/mol  ([1,3] hydrogen shift)
- NC1=NC(=O)NC2C=CC=C12: activation energy 289 ± 3 kJ/mol, ΔE -61 ± 3 kJ/mol
- C=C1Cc2c[nH]c(=O)nc2N1: activation energy 319 ± 9 kJ/mol, ΔE -117 ± 3 kJ/mol
- C=C1CC12C=NC(=O)N=C2N: activation energy 327 ± 3 kJ/mol, ΔE 90 ± 3 kJ/mol
- C#CCC1C=[NH+]C([O-])=NC1=N: activation energy 340 ± 3 kJ/mol, ΔE 174 ± 3 kJ/mol  ([1,3] hydrogen shift)

* * *

Start: COCc1c[nH]c(=O)nc1N
- COCc1cnc(O)nc1N: activation energy 154 ± 3 kJ/mol, ΔE -3 ± 3 kJ/mol  ([1,3] hydrogen shift)
- COCc1c[nH]c(=O)[nH]c1=N: activation energy 188 ± 3 kJ/mol, ΔE 11 ± 3 kJ/mol  ([1,3] hydrogen shift)
- C=C1CNC(=O)N=C1N.C=O: activation energy 246 ± 3 kJ/mol, ΔE 122 ± 3 kJ/mol  (loss of formaldehyde)
- COCc1cnc(=O)[nH]c1N: activation energy 306 ± 3 kJ/mol, ΔE 30 ± 3 kJ/mol  ([1,5] hydrogen shift)
- COCC1C=[NH+]C([O-])=NC1=N: activation energy 357 ± 3 kJ/mol, ΔE 179 ± 3 kJ/mol  ([1,3] hydrogen shift)
- C.Nc1nc(=O)[nH]cc1C=O: activation energy 381 ± 9 kJ/mol, ΔE -31 ± 3 kJ/mol  (loss of methane)
- COCC(C=N)C(=N)N=C=O: activation energy 422 ± 3 kJ/mol, ΔE 149 ± 3 kJ/mol